Loss of ethylene, calculated (gas phase, electronic energies; products apart; closed-shell steps only; machine-learned potential, ±0.6 kcal/mol)

(barrier, reaction energy; kcal/mol)
C=C(Cl)C(=N)OCC | C=C.C=C(Cl)C(N)=O | 48 | 6
C#CC(SCC)=C(C)C | C#CC(=S)C(C)C.C=C | 51 | 28
C/C=C(\N)C(C)(C=O)CC | C=C.CC/C(N)=C(/C)C=O | 53 | 19
CCOC(=N)CP(C)C | C=C.CP(C)CC(N)=O | 55 | 5
CCN/C(CC)=N/CF | C=C.CCC(=N)NCF | 56 | 20
C/C=C(\N)C(C)(C=O)CC | C/C=C(N)/C(C)=C\O.C=C | 57 | 31
N#CC(=O)N1CC1 | C=C.N#CN=C=O | 68 | 1
CCOC(=N)CCF | C=C.N=C(O)CCF | 70 | 18
CCN(CC(O)Br)N(C)C | C=C.CN(C)NCC(O)Br | 73 | 20
CCN1C(F)=CCCP1N | C=C.NP1CCC=C(F)N1 | 81 | 20